Lowest calculated barriers found (electronic energies, gas phase; reactants and products apart; closed-shell steps only; from a machine-learned potential, ±0.7 kcal/mol)

**C/C=C(/CC)CNCO**
- C/C=C(/CC)CN.C=O: Ea = 41 kcal/mol, energy change 18 kcal/mol  (loss of formaldehyde)

---

**C/C(=C/Cl)CF.CC([SiH3])ON**
- C[C@H]([SiH3])ON[C@](C)(CF)CCl: Ea = 52 kcal/mol, energy change -25 kcal/mol  (addition)
- C[C@@H](CF)[C@H](Cl)[SiH2][C@H](C)ON: Ea = 53 kcal/mol, energy change -31 kcal/mol  (addition)

---

**N/C=N/NC(=O)CN=O**
- C=NO.N/C=N/N=C=O: Ea = 40 kcal/mol, energy change 7 kcal/mol
- N=CNNC(=O)CN=O: Ea = 51 kcal/mol, energy change 4 kcal/mol  ([1,3] hydrogen shift)
- N/C=N/N=C(O)/C=N\O: Ea = 54 kcal/mol, energy change -15 kcal/mol

---

**NC([SiH3])=C=S.SCC1C[SiH2]1**
- N/C([SiH3])=C\S[Si@H]1C[C@@H]1CS: Ea = 23 kcal/mol, energy change -52 kcal/mol  (addition)
- N[C@H]([SiH3])SC[C@H]1C[SiH2]1.[C-]#[S+]: Ea = 59 kcal/mol, energy change 19 kcal/mol